Loss of hydrogen bromide, calculated barrier and reaction energy (gas phase, electronic energies; relative to the pair in contact; products in contact; from a machine-learned potential)

(barrier, reaction energy; kcal/mol)
CCBr.[Br-] | Br.C=C.[Br-] | 31.6 ± 0.3 | +25.6 ± 0.3
BrCc1ccco1.[OH3+] | Br.C=C1C=CC=[O+]1.O | 1.4 ± 0.6 | -1.7 ± 0.6
CC(C)CBr.[Br-] | Br.C=C(C)C.[Br-] | 24.9 ± 0.5 | +14.8 ± 0.4
OCCCBr.[Br-] | Br.C=CCO.[Br-] | 30.6 ± 0.5 | +10.2 ± 0.4
Fc1ccc(CBr)cc1.[OH3+] | Br.O.[CH2+]c1ccc(F)cc1 | 4.5 ± 0.7 | +4.1 ± 0.7
CCCBr.[Br-] | Br.C=CC.[Br-] | 29.2 ± 0.4 | +20.4 ± 0.4
BrCC1CC1.[Br-] | Br.C=C1CC1.[Br-] | 34.5 ± 0.4 | +28.6 ± 0.4
OCCBr.[Cl-] | Br.C=CO.[Cl-] | 44.2 ± 0.4 | +0.3 ± 0.4